[3,3] sigmatropic shift: 12 computed examples (gas phase, no zero-point energy; closed-shell steps only; from a machine-learned potential)

(barrier, reaction energy; kcal/mol)
S=CCCc1ccccc1 | C=CSC1C=CC=CC1=C | 41.5 ± 0.7 | 32.9 ± 0.7
COc1ccc(C(=S)CC=O)cc1 | C=COC1C=C(OC)C=CC1=C=S | 70.7 ± 0.9 | 51.6 ± 0.9
CC(=O)NCC(=S)C(C)(C)C | C=C(SOC(C)=N)C(C)(C)C | 56.8 ± 0.8 | 29.7 ± 0.8
CN(F)C(=C=S)OC#N | CN(F)C#CSN=C=O | 15.5 ± 0.6 | -9.4 ± 0.6
CN(C)C(=S)CCc1ccccc1 | C=C1C=CC=CC1SC(=C)N(C)C | 56.4 ± 0.9 | 48.4 ± 0.9
CC(=O)NCC=S | C=CSOC(C)=N | 56.4 ± 0.5 | 29.4 ± 0.5
C#CCCC([SiH3])=S | C=C=CSC(=C)[SiH3] | 25.3 ± 0.5 | -0.1 ± 0.5
C#CCC(=S)C(=O)O | C=C=COC(O)=C=S | 70.0 ± 0.6 | 50.1 ± 0.6
C#CCCC=S | C=C=CSC=C | 28.4 ± 0.4 | 1.9 ± 0.4
C#CCCC(=S)c1ccc(Cl)cc1 | C=C=CSC(=C)c1ccc(Cl)cc1 | 28.3 ± 0.9 | 3.4 ± 0.9
C=CC1(C)CC=NC1 | C=CN1CC=C(C)C1 | 65.7 ± 0.6 | 6.3 ± 0.6
C=COC1(C)C=C1 | CC1=CC1CC=O | 27.7 ± 0.3 | -16.5 ± 0.3